Addition, calculated barrier and reaction energy (electronic energies, gas phase; relative to separate molecules; closed-shell steps only; from a machine-learned potential, ±0.7 kcal/mol)

(barrier, reaction energy; kcal/mol)
Br.COC(=O)/C=C/CN | CO/C(O)=C/C(Br)CN | 10.8 | 4.8
COC(=O)/C=C/C(C)=O.O=P(O)(O)O | COC(=O)C(/C=C(/C)O)OP(=O)(O)O | 20.5 | -5.2
COC(=O)/C=C/C(=O)O.Cl | COC(O)(Cl)/C=C/C(=O)O | 23.2 | 8.2
C=CO.COC(=O)/C=C/P(C)C | COC(=O)CC(CC=O)P(C)C | 23.5 | -30.0
CNC.COC(=O)/C=C/S | COC(O)(/C=C/S)N(C)C | 37.8 | 4.9
COC(=O)/C=C/C(=O)O.c1cc[nH]c1 | COC(=O)C(C=C(O)O)c1cc[nH]c1 | 40.6 | 0.1
COC(=O)/C=C/F.O=CO | CO/C(O)=C/C(F)C(=O)O | 51.9 | 0.3
CBC.COC(=O)/C=C\Cl | CBCC(Cl)/C=C(\O)OC | 55.0 | -2.8
COC(=O)/C=C/N(C)C.O | CO/C(O)=C\C(O)N(C)C | 59.5 | 22.8
C#N.C=CC(=O)OC | C=C=C(OC)OC=N | 61.8 | 37.2